Calculated reaction path (electronic energies, gas phase; ±0.6 kcal/mol)

CCCC(N)(Cl)C(C)=O → CCCC(=N)C(C)=O.Cl (loss of hydrogen chloride)

Start (Å)
C 0.292 2.157 1.561
C -0.129 0.758 1.134
C 0.829 0.180 0.099
C 0.402 -1.193 -0.390
N 0.357 -2.137 0.640
Cl 1.627 -1.661 -1.745
C -0.920 -1.223 -1.177
C -1.203 -0.094 -2.128
O -1.675 -2.154 -1.028
H 1.292 2.146 1.994
H -0.390 2.564 2.306
H 0.306 2.839 0.711
H -1.143 0.789 0.727
H -0.169 0.091 1.994
H 1.828 0.084 0.529
H 0.923 0.851 -0.754
H -0.118 -2.983 0.357
H 1.262 -2.329 1.040
H -0.352 0.077 -2.783
H -2.084 -0.341 -2.710
H -1.385 0.824 -1.569

Saddle point (Å), 27.1 kcal/mol above the start
C 0.317 2.245 1.566
C -0.220 0.865 1.220
C 0.687 0.172 0.189
C 0.105 -1.134 -0.186
N 0.545 -2.245 0.273
Cl 2.672 -1.606 -1.488
C -1.135 -1.259 -1.065
C -1.356 -0.186 -2.078
O -1.821 -2.244 -0.937
H 1.328 2.177 1.962
H -0.309 2.730 2.312
H 0.348 2.882 0.683
H -1.239 0.948 0.834
H -0.278 0.246 2.118
H 1.693 0.021 0.574
H 0.782 0.783 -0.708
H 0.081 -3.096 -0.019
H 1.534 -2.286 0.531
H -0.469 -0.120 -2.710
H -2.230 -0.427 -2.673
H -1.486 0.781 -1.592

Product (Å), 9.0 kcal/mol from the start
C 0.777 2.186 1.184
C 0.121 0.828 0.998
C 0.632 0.131 -0.267
C -0.048 -1.188 -0.474
N 0.439 -2.256 0.018
Cl 2.920 -1.876 1.820
C -1.374 -1.275 -1.238
C -1.928 -0.035 -1.873
O -1.927 -2.349 -1.314
H 1.859 2.081 1.259
H 0.424 2.675 2.089
H 0.562 2.842 0.340
H -0.966 0.939 0.952
H 0.336 0.184 1.852
H 1.702 -0.043 -0.170
H 0.474 0.779 -1.131
H -0.178 -3.045 -0.189
H 1.886 -2.153 1.049
H -1.257 0.301 -2.665
H -2.905 -0.251 -2.291
H -1.998 0.773 -1.146

Changing bonds at start, saddle and product (Å; atoms numbered as listed): C4–Cl6 1.89, 2.92, 3.81; N5–H18 1.01, 1.02, 1.78; Cl6–H18 2.89, 2.42, 1.32


CS(=O)C1CO1.[F-] → CS(=O)C([O-])CF

Start (Å)
C 1.538 0.707 -0.427
O 0.982 2.054 -0.455
C 0.115 0.933 -0.559
S -0.914 0.592 0.861
C -1.063 -1.141 0.478
O -2.234 1.259 0.638
H 1.923 0.366 0.520
H 2.100 0.417 -1.301
H -0.410 0.814 -1.503
H -1.631 -1.224 -0.450
H -0.019 -1.556 0.381
H -1.626 -1.593 1.293
F 1.594 -1.884 0.133

Saddle point (Å), 8.4 kcal/mol above the start
C 1.446 0.578 -0.272
O 0.711 2.172 0.088
C 0.065 1.004 -0.217
S -0.907 0.267 1.135
C -1.161 -1.288 0.281
O -2.233 0.958 1.194
H 1.950 0.376 0.651
H 1.998 0.778 -1.167
H -0.556 0.981 -1.121
H -1.805 -1.085 -0.575
H -0.175 -1.649 -0.042
H -1.661 -1.966 0.969
F 1.619 -1.323 -0.691

Product (Å), -11.9 kcal/mol from the start
C 1.537 0.378 -0.404
O 0.377 2.341 0.012
C 0.194 1.096 -0.270
S -0.777 0.184 1.195
C -1.206 -1.349 0.346
O -2.091 0.897 1.352
H 2.043 0.359 0.562
H 2.128 0.942 -1.123
H -0.488 0.831 -1.116
H -1.652 -1.093 -0.616
H -0.317 -1.958 0.200
H -1.938 -1.864 0.965
F 1.480 -0.956 -0.876

Changing bonds at start, saddle and product (Å; atoms numbered as listed): C1–O2 1.46, 1.79, 2.32; C1–F13 2.65, 1.95, 1.41


ClCC1CO1.[CH2-]C#N → N#CCCC([O-])CCl

Start (Å)
C 1.624 -0.905 0.291
Cl 2.805 -2.075 1.008
C 0.474 -0.708 1.216
C -0.226 0.568 1.236
O 0.680 0.199 2.303
H 2.155 0.024 0.123
H 1.307 -1.305 -0.664
H -0.070 -1.606 1.487
H 0.118 1.350 0.577
H -1.272 0.589 1.500
C -2.167 0.801 -1.533
C -0.836 0.639 -1.890
N 0.318 0.508 -2.107
H -2.785 -0.089 -1.554
H -2.646 1.718 -1.850

Saddle point (Å), 10.5 kcal/mol above the start
C 1.397 -0.833 0.397
Cl 2.393 -2.111 1.190
C 0.182 -0.524 1.227
C -0.534 0.690 0.891
O 0.378 0.281 2.342
H 2.031 0.044 0.311
H 1.139 -1.200 -0.592
H -0.427 -1.419 1.389
H 0.011 1.520 0.481
H -1.532 0.826 1.258
C -1.518 0.486 -1.266
C -0.407 0.514 -2.127
N 0.589 0.538 -2.746
H -2.058 -0.456 -1.266
H -2.165 1.355 -1.346

Product (Å), -32.7 kcal/mol from the start
C 1.338 -0.708 0.514
Cl 2.100 -2.157 1.266
C 0.060 -0.280 1.267
C -0.650 0.781 0.365
O 0.288 0.187 2.482
H 2.070 0.092 0.592
H 1.180 -0.983 -0.530
H -0.619 -1.183 1.217
H 0.029 1.619 0.195
H -1.470 1.149 0.982
C -1.223 0.249 -0.963
C -0.351 0.437 -2.122
N 0.321 0.602 -3.050
H -1.421 -0.822 -0.862
H -2.172 0.728 -1.209

Changing bonds at start, saddle and product (Å; atoms numbered as listed): C4–O5 1.45, 1.76, 2.39; C4–C11 3.39, 2.38, 1.54